Lowest calculated barriers found (electronic energies, gas phase; products apart; closed-shell steps only; from a machine-learned potential)

product, barrier, reaction energy (kcal/mol)

C1CC2[SH+]C12
[SH+]=C1CCC1	32.5 ± 0.3	-5.9 ± 0.3
C=CCC=[SH+]	34.0 ± 0.3	-0.6 ± 0.3
C1=[S+]CCC1	34.5 ± 0.3	-32.1 ± 0.3
CCC1C=[S+]1	71.0 ± 2.0	7.2 ± 0.4
C=C[SH+]C=C	75.3 ± 2.0	2.6 ± 0.3
C1=C[SH+]CC1	75.8 ± 0.3	-23.2 ± 0.3

CC(=N)[C@@]1(C)CN[C@@H]1F
CC(=N)C1(C)C=NC1.F	46.5 ± 0.6	17.2 ± 0.6  (loss of hydrogen fluoride)
C=NC(F)/C(C)=C(/C)N	48.3 ± 0.7	-0.5 ± 0.6
C/C(N)=C(\C)C/N=C\F	51.4 ± 0.6	-3.8 ± 0.6

CC[C@@H]1CC[C@@](C)(O)/C1=C/N
CCC(CC)/C(=C\N)C(C)=O	84.8 ± 0.8	1.0 ± 0.8